Ring closure (ring of 4), calculated barrier and reaction energy (gas phase, no zero-point energy; closed-shell steps only; from a machine-learned potential, ±0.6 kcal/mol)

(barrier, reaction energy; kcal/mol)
C=C(N=O)C(C)CCC → CCCC(C)C1=NOC1: 36.3, -1.9
C=C1CCNC(C)=C1Br → CC12CC(=C1Br)CCN2: 82.9, 54.2
C=C1CC(=O)O/C1=C(\C)O → CC1(O)CC2=C1OC(=O)C2: 62.7, 26.2
C=NBC(ON=C)SC → C=N[BH-]1C(SC)O[N+]1=C: 7.8, 3.4
Cc1ncoc(=O)c1CCl → CC1=N[C@@H]2OC(=O)[C@]12CCl: 65.3, 39.4
C=C(O)C(=C)NO → ONC1=C(O)CC1: 44.0, 7.8
C/C=C/C(O)=C=N → CC1C=C(O)C1=N: 26.9, -11.9
C=C/C(C)=C(/ON)C(C)C → CC1=CCC1(ON)C(C)C: 36.8, 5.2
C=C1C=C(C)C(Cl)C1=C → CC1=CC2=C(CC2)C1Cl: 59.1, 27.1
CC(=S)C(C=O)=C(C)C → CC(=S)C1=COC1(C)C: 39.2, 10.3
C=C1CCN(C)C1=C → CN1CCC2=C1CC2: 59.9, 26.7
C=C=C(N=O)NO → C=C1ON=C1NO: 27.4, -16.5